Calculated reaction energies (electronic energies, gas phase; reactants and products apart; closed-shell steps only; from a machine-learned potential)

From O=C=C1NCNC=C1F
* O=CC1=C(F)C=NCN1, reaction energy -13.4 ± 0.6 kcal/mol  ([1,5] hydrogen shift)
* C=N/C=C(/F)C(N)=C=O, reaction energy 8.9 ± 0.6 kcal/mol
* C=N/C=C(/F)C(=N)C=O, reaction energy 5.9 ± 0.6 kcal/mol
* FC1=CNCN=C1.[C-]#[O+], reaction energy -8.7 ± 0.6 kcal/mol  (loss of carbon monoxide)

From CC1(C)N=CC(F)N1
* CC1(C)N=CC=N1.F, reaction energy 5.2 ± 0.6 kcal/mol  (loss of hydrogen fluoride)
* C=C(C)/N=C\C(N)F, reaction energy 18.2 ± 0.6 kcal/mol
* [C-]#[N+]C(C)(C)NCF, reaction energy 20.7 ± 0.6 kcal/mol
* CC(C)=NC(F)C=N, reaction energy 15.9 ± 0.6 kcal/mol
* CC1(C)N[C]C(F)N1, reaction energy 35.8 ± 0.6 kcal/mol  ([1,2] hydrogen shift)
* CC(C)=NCC(=N)F, reaction energy 5.9 ± 0.6 kcal/mol
* C=NC(C)(C)/N=C\F, reaction energy 18.5 ± 0.6 kcal/mol
* C.CC1=NC(F)C=N1, reaction energy 17.4 ± 0.6 kcal/mol  (loss of methane)

From FC#CN=C=NN1C=C1
* FC#CN=C=NC1C=N1, reaction energy -52.6 ± 0.6 kcal/mol  ([1,3] shift of a group)

From NCC1(C=S)N=CCNS1
* NCC1=N[C@@H]2CNS[C@H]1S2, reaction energy -15.0 ± 0.7 kcal/mol
* NCC1(C[S-])N=CC=[NH+]S1, reaction energy 37.6 ± 2.2 kcal/mol  ([1,5] hydrogen shift)
* C=N.S=CC1=NCCNS1, reaction energy 29.4 ± 0.7 kcal/mol
* C=C/N=C(\C=S)CN.N=S, reaction energy 55.2 ± 2.1 kcal/mol  (retro-[4+2] cycloaddition)
* C1=NC2(CNSC2)SNC1, reaction energy -3.1 ± 0.7 kcal/mol

From C=C=C(N)C(CC)(CC)CC
* C=CC(=N)C(CC)(CC)CC, reaction energy -16.4 ± 0.8 kcal/mol  ([1,3] hydrogen shift)

From CN=C=NS
* CN=C=[NH+][S-], reaction energy 22.4 ± 0.4 kcal/mol  ([1,2] hydrogen shift)
* CC1=NN1S, reaction energy 35.7 ± 0.3 kcal/mol
* C/N=C/N=S, reaction energy 17.1 ± 2.0 kcal/mol  ([1,3] hydrogen shift)
* C=N/C=N/S, reaction energy 2.6 ± 0.4 kcal/mol  ([1,3] hydrogen shift)

From N#CCCP.N=CC(Cl)CS
* N#CCCP[C@@H](N)[C@H](Cl)CS, reaction energy -20.8 ± 0.8 kcal/mol  (addition)
* N=CC(Cl)CSN[C]CCP, reaction energy 43.1 ± 0.8 kcal/mol  (addition)

From C/C=C\P[C@@H](N)[C@H]1[C@H](C)[C@H]1O
* C/C=C\P=C/N.C[C@H]1C[C@@H]1O, reaction energy 17.8 ± 0.8 kcal/mol
* C/C=C\PC=N.C[C@H]1C[C@@H]1O, reaction energy 23.3 ± 0.8 kcal/mol

From C[C@@]12CCNB[C@@H]1CC2
* C=C.CC1=CBNCC1, reaction energy 19.0 ± 0.6 kcal/mol  (retro-[2+2] cycloaddition)
* C=CBNCCC(=C)C, reaction energy 15.4 ± 0.6 kcal/mol
* C=C[C@@]1(C)CC[C@H]1BN, reaction energy 15.2 ± 0.6 kcal/mol
* C=C1CCNBC1CC, reaction energy -2.5 ± 0.6 kcal/mol
* CC12CCCB1NCC2, reaction energy -12.0 ± 0.6 kcal/mol

From C[C@@H]1[C@H](C#N)C[SiH2]N[C@H]1Cl
* C[C@H]1C=N[SiH2]C[C@H]1C#N.Cl, reaction energy 22.8 ± 0.7 kcal/mol  (loss of hydrogen chloride)
* C=CC(Cl)N[SiH2]CC=C=N, reaction energy 48.7 ± 0.7 kcal/mol
* C[C-]1[C@H](C#N)C[SiH2][NH2+][C@H]1Cl, reaction energy 75.3 ± 0.7 kcal/mol  (hydrogen shift)
* C/C=C(\Cl)N[SiH2]CC=C=N, reaction energy 45.1 ± 0.7 kcal/mol
* C[C@@H]([C@H](Cl)N=[SiH2])[C@@H](C)C#N, reaction energy 44.0 ± 0.7 kcal/mol
* C[C@@H](C(=N)Cl)[C@H](C#N)C[SiH3], reaction energy 34.1 ± 0.7 kcal/mol

From C[Si]1(C)CC(=O)CS1
* C=C1CS[Si](C)(C)O1, reaction energy -12.6 ± 0.6 kcal/mol  ([1,3] shift of a group)
* C=C(O)CS[Si](=C)C, reaction energy 59.2 ± 0.6 kcal/mol
* C[Si]1(C)CC(O)=CS1, reaction energy 10.5 ± 0.6 kcal/mol  ([1,3] hydrogen shift)
* CS[Si](C)(C)C=C=O, reaction energy 12.3 ± 0.6 kcal/mol

From O=NSCOC(S)S
* O=NSCO.S=CS, reaction energy 7.5 ± 0.6 kcal/mol
* O=NSCOC=S.S, reaction energy 7.4 ± 0.6 kcal/mol  (loss of hydrogen sulfide)
* C=S.O=NOC(S)S, reaction energy 30.7 ± 0.6 kcal/mol